Computed reactant, transition state and product (electronic energies, gas phase; ±0.6 kcal/mol)

COC(=O)CC(N)C(=O)O → CO[C@@]1(O)C[C@@H](N)C(=O)O1

19
reactant, positions in Å
C 1.352 -0.535 0.442
C 0.542 0.671 -0.049
N 2.751 -0.160 0.497
C 0.824 -1.043 1.792
O 1.449 -0.926 2.811
O -0.383 -1.617 1.777
C -0.781 0.320 -0.668
O -1.299 -0.777 -0.644
O -1.334 1.366 -1.271
C -2.611 1.113 -1.880
H 1.238 -1.339 -0.288
H 1.137 1.194 -0.797
H 0.362 1.384 0.759
H 3.310 -0.989 0.648
H 2.900 0.404 1.327
H -0.760 -1.564 0.880
H -2.925 2.065 -2.291
H -3.318 0.761 -1.135
H -2.509 0.368 -2.663

19
transition state, 42.7 kcal/mol above the reactant
C 1.522 -0.479 0.349
C 0.805 0.550 -0.525
N 2.860 -0.013 0.649
C 0.608 -0.756 1.562
O 1.077 -0.845 2.679
O -0.639 -0.852 1.211
C -0.627 0.214 -0.746
O -1.045 -0.959 -1.127
O -1.428 1.211 -0.835
C -2.833 0.925 -1.054
H 1.601 -1.415 -0.210
H 1.271 0.604 -1.512
H 0.858 1.537 -0.072
H 3.417 -0.799 0.959
H 2.808 0.592 1.461
H -0.851 -1.442 -0.244
H -3.319 1.890 -0.996
H -3.178 0.259 -0.270
H -2.965 0.472 -2.030

19
product, 11.5 kcal/mol relative to the reactant
C 1.674 -0.390 0.176
C 0.868 0.530 -0.726
N 2.922 0.175 0.631
C 0.667 -0.731 1.273
O 0.892 -1.147 2.369
O -0.597 -0.480 0.830
C -0.553 0.054 -0.510
O -0.839 -0.987 -1.387
O -1.426 1.107 -0.597
C -2.801 0.764 -0.465
H 1.885 -1.325 -0.345
H 1.142 0.479 -1.774
H 0.940 1.560 -0.379
H 3.382 -0.474 1.257
H 2.745 1.014 1.170
H -1.499 -1.553 -0.977
H -3.343 1.703 -0.455
H -2.982 0.232 0.469
H -3.134 0.166 -1.313

Bond lengths, start to saddle to product (Å; atoms in order): O6–H16 0.97, 1.58, 2.29; O6–C7 3.15, 2.23, 1.44; O8–H16 1.80, 1.03, 0.96


CCC(N)C#N → CCC=N.[C-]#[NH+]

14
reactant, positions in Å
C -0.658 0.313 -0.564
C 0.853 0.080 -0.536
N -1.382 -0.942 -0.416
C -1.032 1.317 0.461
N -1.334 2.068 1.287
C 1.342 -0.546 0.761
H -0.926 0.736 -1.533
H 1.349 1.037 -0.700
H 1.090 -0.567 -1.380
H -1.246 -1.318 0.513
H -2.375 -0.792 -0.529
H 1.026 0.039 1.626
H 2.429 -0.594 0.772
H 0.970 -1.564 0.876

14
transition state, 51.4 kcal/mol above the reactant
C -0.489 0.136 -0.627
C 0.962 -0.136 -0.557
N -1.361 -0.489 0.086
C -1.127 2.337 0.442
N -2.288 2.157 0.384
C 1.397 -1.008 0.608
H -0.871 0.836 -1.350
H 1.428 0.849 -0.510
H 1.254 -0.567 -1.518
H -1.071 -1.106 0.828
H -2.282 -0.061 0.141
H 1.116 -0.549 1.556
H 2.476 -1.122 0.603
H 0.966 -2.008 0.553

14
product, 27.6 kcal/mol relative to the reactant
C 0.114 0.389 -0.378
C 1.386 -0.402 -0.371
N -0.916 0.202 0.345
C -3.822 2.803 -0.408
N -3.019 2.005 -0.117
C 1.399 -1.577 0.590
H 0.068 1.218 -1.084
H 2.199 0.293 -0.146
H 1.567 -0.736 -1.395
H -0.798 -0.587 0.977
H -2.300 1.306 0.120
H 1.260 -1.251 1.620
H 2.351 -2.100 0.535
H 0.615 -2.293 0.349

Changing bonds at start, saddle and product (Å; atoms numbered as listed): C1–C4 1.48, 2.53, 4.62; N3–H11 1.01, 1.02, 1.79; N5–H11 3.54, 2.23, 1.03